Calculated reactions, lowest barriers found (gas phase, no zero-point energy; products apart; closed-shell steps only)

Reactant: C1=CCC2=CCC=1O2
Product: O=C1CC=C=C2CC12
Barrier: 17 ± 1 kcal/mol
Reaction energy: -34 ± 1 kcal/mol

Reactant: C1=CCC2=CCC=1O2
Product: C1=Cc2ccc(o2)C1
Barrier: 63 ± 1 kcal/mol
Reaction energy: -11 ± 2 kcal/mol

Reactant: CC(C)(CC=N)/N=N/CN
Product: CC(C)(CC=N)N/N=C/N
Barrier: 64 ± 1 kcal/mol
Reaction energy: -5 ± 1 kcal/mol

Reactant: CON1CC=C(C)CC1
Product: CC1=CC=NCC1.CO
Barrier: 56 ± 1 kcal/mol
Reaction energy: -20 ± 1 kcal/mol

Reactant: CON1CC=C(C)CC1
Product: C=CC(C)C/C=N/OC
Barrier: 77 ± 1 kcal/mol
Reaction energy: 8 ± 1 kcal/mol

Reactant: CN([SiH3])C(N)(N)N
Product: CN[SiH3].N=C(N)N
Barrier: 45 ± 1 kcal/mol
Reaction energy: 7 ± 1 kcal/mol

Reactant: CN([SiH3])C(N)(N)N
Product: NC(N)(N)N1C[SiH2]1.[H][H]
Barrier: 93 ± 1 kcal/mol
Reaction energy: 49 ± 1 kcal/mol